Substituent effects on [R]c1ccccn1 with vinyl alcohol (addition), calculated (electronic energies, gas phase; relative to separate molecules; lowest routes found; ±3 kJ/mol)

R = methylthio: C=CO.CSc1ccccn1 → CSC1=CC=CC(CC=O)N1

R,barrier / kJ/mol,reaction energy / kJ/mol
methyl,86,-6
mercapto,96,1
methylthio,98,1
bromo,115,-6
chloro,116,5